Calculated reactions, lowest barriers found (gas phase, no zero-point energy; products apart; closed-shell steps only; machine-learned potential)

# CC(C)C(C)P(N)CO

| product | barrier (kJ/mol) | reaction energy (kJ/mol) | kind |
|---|---|---|---|
| CC(C)C(C)[PH]1(N)CO1 | 190 ± 3 | 86 ± 3 |  |
| C=O.CC(C)C(C)PN | 268 ± 9 | 91 ± 3 | loss of formaldehyde |
| CC1P(N)CC1(C)C.O | 417 ± 3 | 6 ± 3 | loss of water |

* * *

# C[C@@H]1SC[C@@H]1C#N

| product | barrier (kJ/mol) | reaction energy (kJ/mol) | kind |
|---|---|---|---|
| C=CC(C#N)CS | 247 ± 9 | 22 ± 2 |  |
| C/C=C\C#N.C=S | 253 ± 9 | 114 ± 2 | retro-[2+2] cycloaddition |
| C=CSCC=C=N | 256 ± 2 | 130 ± 2 |  |

* * *

# NC1CC1=C=O

| product | barrier (kJ/mol) | reaction energy (kJ/mol) | kind |
|---|---|---|---|
| N=CCC=C=O | 129 ± 2 | -86 ± 2 |  |
| N/C=C1\CC1=O | 168 ± 2 | 14 ± 2 | [1,3] shift of a group |
| N=CCC#CO | 181 ± 2 | 44 ± 2 |  |
| C=C(N)C=C=O | 255 ± 9 | -97 ± 2 |  |
| NC(=O)C1=CC1 | 265 ± 2 | -22 ± 2 | [1,3] shift of a group |

* * *

# C=C(COC)C(=C)C(C)N

| product | barrier (kJ/mol) | reaction energy (kJ/mol) | kind |
|---|---|---|---|
| COCC1=C(C(C)N)CC1 | 186 ± 3 | 23 ± 3 | ring closure (ring of 4) |
| C=C1[C@@H](C)N[C@@]1(C)COC | 316 ± 3 | 18 ± 3 |  |
| C.C=C(C=O)C(=C)C(C)N | 384 ± 9 | -13 ± 3 | loss of methane |

* * *

# NC1(S)CCC(=O)N=C1O

| product | barrier (kJ/mol) | reaction energy (kJ/mol) | kind |
|---|---|---|---|
| [NH3+]C1([S-])CCC(=O)N=C1O | 123 ± 3 | 79 ± 3 | [1,3] hydrogen shift |
| NC1(S)CCC(=O)NC1=O | 126 ± 3 | -80 ± 3 | [1,3] hydrogen shift |
| N=C1CCC(=O)N=C1O.S | 179 ± 3 | 61 ± 3 | loss of hydrogen sulfide |
| NC1=CCC(=O)N=C1O.S | 199 ± 3 | 54 ± 3 | loss of hydrogen sulfide |
| N=C(O)C1(S)CCC(=O)N1 | 234 ± 3 | -29 ± 3 |  |
| NC(=S)CCC(=O)/N=C/O | 290 ± 3 | -6 ± 3 |  |
| CCC(=O)/N=C(/O)C(N)=S | 345 ± 3 | 5 ± 3 |  |

* * *

# COC(C)(F)OC(C)(C)O

| product | barrier (kJ/mol) | reaction energy (kJ/mol) | kind |
|---|---|---|---|
| CC(C)=O.COC(C)=O.F | 80 ± 3 | 21 ± 3 |  |
| CC(C)=O.COC(C)(O)F | 181 ± 3 | 28 ± 3 | loss of acetone |
| C=C(C)O.COC(C)(O)F | 228 ± 3 | 75 ± 3 |  |
| CC(C)(O)F.COC(C)=O | 236 ± 3 | -21 ± 3 |  |
| C=C(F)OC(C)(C)O.CO | 319 ± 3 | 132 ± 3 | loss of methanol |
| C=C(C)OC(C)(F)OC.O | 331 ± 3 | 90 ± 3 | loss of water |
| C=C(F)OC.CC(C)(O)O | 334 ± 3 | 111 ± 3 |  |